Computed reactant, transition state and product (electronic energies, gas phase; ±6 kJ/mol)

CP/C(Cl)=C(\C)C(N)CN → CP1[C@H](Cl)[C@@]1(C)[C@@H](N)CN

Start (Å)
C -2.877 2.844 -0.157
P -2.593 1.184 -0.902
C -0.847 0.901 -0.442
Cl 0.176 2.252 -0.896
C -0.316 -0.221 0.065
C -1.187 -1.413 0.357
C 1.163 -0.379 0.329
N 1.385 -1.198 1.518
C 1.828 -1.069 -0.860
N 3.261 -1.211 -0.605
H -2.472 2.927 0.848
H -2.432 3.607 -0.788
H -3.954 3.010 -0.128
H -3.155 0.429 0.151
H -0.586 -2.319 0.340
H -1.997 -1.509 -0.363
H -1.623 -1.347 1.355
H 1.610 0.615 0.419
H 1.194 -0.664 2.355
H 2.367 -1.452 1.534
H 1.403 -2.068 -0.965
H 1.595 -0.502 -1.766
H 3.678 -1.859 -1.258
H 3.728 -0.323 -0.735

Saddle point (Å), 217 kJ/mol above the start
C -3.008 2.877 -0.407
P -2.672 1.079 -0.645
C -0.970 0.986 0.123
Cl 0.065 2.422 -0.004
C -0.313 -0.275 0.309
C -1.199 -1.467 0.299
C 1.170 -0.463 0.381
N 1.512 -1.377 1.470
C 1.688 -1.078 -0.924
N 3.140 -1.232 -0.848
H -2.854 3.197 0.623
H -2.391 3.495 -1.058
H -4.058 3.034 -0.653
H -1.637 1.084 1.043
H -0.689 -2.328 0.723
H -1.520 -1.696 -0.726
H -2.127 -1.269 0.847
H 1.646 0.516 0.489
H 1.414 -0.910 2.362
H 2.487 -1.633 1.361
H 1.246 -2.069 -1.031
H 1.352 -0.462 -1.764
H 3.472 -1.854 -1.571
H 3.596 -0.340 -0.992

Product (Å), -4 kJ/mol from the start
C -2.029 1.869 0.971
P -2.279 0.763 -0.489
C -0.746 1.124 -1.449
Cl -0.727 1.119 -3.210
C -0.666 -0.163 -0.685
C -0.840 -1.445 -1.470
C 0.367 -0.215 0.426
N -0.018 -1.191 1.437
C 1.739 -0.597 -0.118
N 2.725 -0.508 0.959
H -2.309 1.335 1.879
H -1.015 2.246 1.078
H -2.705 2.718 0.865
H -0.143 1.941 -1.076
H 0.033 -1.631 -2.100
H -1.708 -1.394 -2.124
H -0.964 -2.275 -0.777
H 0.472 0.798 0.841
H -0.808 -0.858 1.972
H 0.762 -1.309 2.072
H 1.708 -1.631 -0.460
H 1.967 0.040 -0.980
H 3.589 -0.959 0.692
H 2.948 0.459 1.152

Bond lengths, start to saddle to product (Å; atoms in order): P2–H14 1.41, 1.98, 2.51; P2–C5 2.84, 2.88, 1.87; C3–H14 2.43, 1.14, 1.08